Loss of hydrogen chloride, calculated barrier and reaction energy (gas phase, electronic energies; products apart; closed-shell steps only; machine-learned potential)

(barrier, reaction energy; kJ/mol)
Cl[C@@H]1N[C@@H]2CC1=CO2 | Cl.O=CC1=CN=CC1 | 5 ± 2 | -212 ± 2
CC[C@@H]1CCN[C@H]1Cl | CCC1=CNCC1.Cl | 102 ± 2 | 83 ± 2
C/C(=C/C(=O)Cl)C(O)(O)F | CC1=CC(=O)OC1(O)F.Cl | 115 ± 3 | -15 ± 3
C[C@@H](CN)[C@@H](O)Cl | CC(C=O)CN.Cl | 156 ± 2 | 61 ± 2
COC1(Cl)CC(N=O)(N=O)O1 | COC1=CC(N=O)(N=O)O1.Cl | 165 ± 9 | 122 ± 9
C[SiH2][C@@H](CCN)[C@@](C)(F)Cl | C=C(F)C(CCN)[SiH2]C.Cl | 210 ± 3 | 88 ± 3
CC(Cl)CP | CC1CP1.Cl | 223 ± 2 | 66 ± 2
C=C(Cl)[C@@H](NC)[C@H](C)Cl | C=C(Cl)/C(=C/C)NC.Cl | 234 ± 3 | 69 ± 3
CCC(=O)/C(SC)=C(\O)Cl | CCC(=O)C(=C=O)SC.Cl | 243 ± 3 | 62 ± 3
C=C(S)/C(Cl)=C\C | C=C(S)C#CC.Cl | 287 ± 2 | 112 ± 2